Isomers, calculated energies in kJ/mol (electronic energies, gas phase; best shapes found; ±3 kJ/mol)

C=C/C=C(/NN)C(=O)Cl < C=CC(Cl)C(=C=O)NN < NN[C@@]12C(=O)C[C@@H]1[C@H]2Cl < NNC#COC/C=C/Cl
0, 87, 91, 254

C=C[C@H]1OC[C@@H](C)[C@]1(N)O < C/C(CC/C=C/O)=C(/N)O < C=C[C@@H](O)[C@@](N)(O)C(=C)C < C=C[C@@H](O)[C@@]1(N)OC1(C)C
0, 24, 32, 58